Easiest reactions found, calculated (gas phase, no zero-point energy; reactants and products apart; closed-shell steps only; machine-learned potential)

reactant: O[C@H](Cl)C[C@@H]1CCNN1
product: Cl.O=CCC1CCNN1
reaction energy: 53 ± 3 kJ/mol
barrier: 165 ± 3 kJ/mol

reactant: O[C@H](Cl)C[C@@H]1CCNN1
product: NNCC/C=C/C(O)Cl
reaction energy: 70 ± 3 kJ/mol
barrier: 274 ± 3 kJ/mol

reactant: O[C@H](Cl)C[C@@H]1CCNN1
product: OC(Cl)C[C-]1CC[NH2+]N1
reaction energy: 295 ± 3 kJ/mol
barrier: 331 ± 3 kJ/mol

reactant: O[C@H](Cl)C[C@@H]1CCNN1
product: CC1CCNN1.O=CCl
reaction energy: 51 ± 3 kJ/mol
barrier: 391 ± 3 kJ/mol

reactant: O[C@H](Cl)C[C@@H]1CCNN1
product: N=CC[C@H](N)C[C@H](O)Cl
reaction energy: -56 ± 3 kJ/mol
barrier: 424 ± 9 kJ/mol

reactant: CBCSC.N#CC(O)=S
product: CSCBSC(C)(O)C#N
reaction energy: -130 ± 3 kJ/mol
barrier: 122 ± 3 kJ/mol

reactant: CBCSC.N#CC(O)=S
product: CBO.CSCC(=S)C#N
reaction energy: -144 ± 3 kJ/mol
barrier: 167 ± 3 kJ/mol

reactant: C=C[C@]1(N(C)O)C=CS[C@H]1O
product: C=CC1=CCSC1O.CN=O
reaction energy: 76 ± 3 kJ/mol
barrier: 191 ± 3 kJ/mol

reactant: C=C[C@]1(N(C)O)C=CS[C@H]1O
product: C=CC(C=O)(CC=S)N(C)O
reaction energy: 61 ± 3 kJ/mol
barrier: 207 ± 3 kJ/mol

reactant: C=C[C@]1(N(C)O)C=CS[C@H]1O
product: C=CC(C=O)(/C=C\S)N(C)O
reaction energy: 70 ± 3 kJ/mol
barrier: 216 ± 3 kJ/mol

reactant: C=C[C@]1(N(C)O)C=CS[C@H]1O
product: C=C[C@]1(N=C)C=CS[C@H]1O.O
reaction energy: -89 ± 3 kJ/mol
barrier: 247 ± 3 kJ/mol

reactant: C=C[C@]1(N(C)O)C=CS[C@H]1O
product: C#C.CN(O)C1=CCSC1O
reaction energy: 158 ± 3 kJ/mol
barrier: 299 ± 3 kJ/mol

reactant: CCC1(C)CC=N[SiH2]1
product: CCC1(C)CC=[NH+][SiH-]1
reaction energy: 116 ± 2 kJ/mol
barrier: 297 ± 3 kJ/mol

reactant: CCC1(C)CC=N[SiH2]1
product: C[C@]12CC[C@H](C1)N[SiH2]2
reaction energy: -44 ± 2 kJ/mol
barrier: 302 ± 9 kJ/mol

reactant: CCC1(C)CC=N[SiH2]1
product: CCC1(C)C=CN[SiH2]1
reaction energy: -10 ± 2 kJ/mol
barrier: 326 ± 2 kJ/mol

reactant: CCC1(C)CC=N[SiH2]1
product: C=CN[SiH2]/C(C)=C/C
reaction energy: 40 ± 2 kJ/mol
barrier: 358 ± 2 kJ/mol

reactant: CCC1(C)CC=N[SiH2]1
product: C=CN[SiH2]C(=C)CC
reaction energy: 49 ± 2 kJ/mol
barrier: 364 ± 2 kJ/mol

reactant: CCC1(C)CC=N[SiH2]1
product: C=C=N[SiH2]C(C)CC
reaction energy: 58 ± 2 kJ/mol
barrier: 414 ± 9 kJ/mol

reactant: CCC1(C)CC=N[SiH2]1
product: CC1CC=N[SiH2]CC1
reaction energy: -9 ± 2 kJ/mol
barrier: 419 ± 2 kJ/mol

reactant: CCOC(=O)C(C)(C)OC
product: C=C.COC(C)(C)C(=O)O
reaction energy: 77 ± 2 kJ/mol
barrier: 224 ± 2 kJ/mol

reactant: CCOC(=O)C(C)(C)OC
product: C=O.CCOC(O)=C(C)C
reaction energy: 156 ± 2 kJ/mol
barrier: 284 ± 2 kJ/mol

reactant: CCOC(=O)C(C)(C)OC
product: C=C(C)C(=O)OCC.CO
reaction energy: 65 ± 2 kJ/mol
barrier: 286 ± 2 kJ/mol

reactant: CCOC(=O)C(C)(C)OC
product: CCOCOC(C)(C)C=O
reaction energy: 82 ± 2 kJ/mol
barrier: 364 ± 2 kJ/mol

reactant: CCOC(=O)C(C)(C)OC
product: C=C(C)OC.CC.O=C=O
reaction energy: 16 ± 2 kJ/mol
barrier: 393 ± 2 kJ/mol

reactant: CCOC(=O)C(C)(C)OC
product: C=O.COC(C)(C)C(C)=O
reaction energy: 126 ± 2 kJ/mol
barrier: 416 ± 2 kJ/mol

reactant: CCOC(=O)C(C)(C)OC
product: CC=O.COC(C)(C)[C]O
reaction energy: 322 ± 2 kJ/mol
barrier: 436 ± 2 kJ/mol

reactant: C[C@H]1[C@@H]2N=NS[C@H]12
product: C/C=C/C=S.N#N
reaction energy: -188 ± 2 kJ/mol
barrier: 120 ± 2 kJ/mol

reactant: C[C@H]1[C@@H]2N=NS[C@H]12
product: C/C=C1\C=NNS1
reaction energy: -18 ± 2 kJ/mol
barrier: 350 ± 2 kJ/mol

reactant: C=C(C)/N=C(/C)F
product: CC1=NC(C)(F)C1
reaction energy: 21 ± 2 kJ/mol
barrier: 200 ± 2 kJ/mol

reactant: C=C(C)/N=C(/C)F
product: C=C=NC(=C)C.F
reaction energy: 120 ± 2 kJ/mol
barrier: 212 ± 2 kJ/mol

reactant: C=C(C)/N=C(/C)F
product: C=C(C)NC(=C)F
reaction energy: 46 ± 2 kJ/mol
barrier: 300 ± 2 kJ/mol

reactant: C=C(C)/N=C(/C)F
product: CC(F)N=C1CC1
reaction energy: 114 ± 2 kJ/mol
barrier: 332 ± 2 kJ/mol

reactant: COC(C)(Cl)N(C)S
product: CC(=O)N(C)S.CCl
reaction energy: -31 ± 2 kJ/mol
barrier: 231 ± 2 kJ/mol

reactant: COC(C)(Cl)N(C)S
product: CC(=O)Cl.CN(C)S
reaction energy: 17 ± 2 kJ/mol
barrier: 269 ± 3 kJ/mol

reactant: COC(C)(Cl)N(C)S
product: CCl.CO/C(C)=N/S
reaction energy: 26 ± 2 kJ/mol
barrier: 302 ± 2 kJ/mol

reactant: COC(C)(Cl)N(C)S
product: C=C(Cl)OC.CNS
reaction energy: 117 ± 2 kJ/mol
barrier: 328 ± 2 kJ/mol

reactant: COC(C)(Cl)N(C)S
product: C/C(Cl)=N\S.COC
reaction energy: 83 ± 2 kJ/mol
barrier: 380 ± 2 kJ/mol